Calculated reaction energies (gas phase, electronic energies; relative to separate molecules; products apart, ions in contact; closed-shell steps only)

product, reaction energy (kcal/mol)

From C=C(OC)C1[SiH2]C1=C
C#C[SiH2]/C=C(/C)OC	-17 ± 1


From C=C[C@H]1C(S)=C(SC)[C@@]1(C)F
C/C=C/C(C)(F)C(=C=S)SC	0 ± 1
C=C/C=C(S)\C(SC)=C(/C)F	-5 ± 1
C.C=C[C@H]1C(=S)C(=S)[C@@]1(C)F	+20 ± 1
C=C[C@H]1C(=S)[C@H](SC)[C@@]1(C)F	+1 ± 1


From O=C1NCC2(CO2)O1
O=CC1CNC(=O)O1	-16 ± 1
OC1=NCC2(CO2)O1	+15 ± 1
O=c1[nH]cc(CO)o1	-13 ± 1
O=C1CNC(=O)OC1	-17 ± 1
O=C=NCC1(O)CO1	+12 ± 1
CN=C=O.O=C1CO1	+27 ± 1


From CN(O)C(C#CBr)N=N
CN(O)C=C=CBr.N#N	-62 ± 1
C=NO.N/N=C/C#CBr	+1 ± 1
C=NC(C#CBr)N=N.O	-19 ± 1


From C=C(N)/N=N/C.O=COC1=CS1
C[N-]/N=C(\N)CC1(OC=O)C=[S+]1	-19 ± 2
C=C(N)[N-]N(C)C1(OC=O)C=[S+]1	-5 ± 2


From CC1NCC(=O)N1C#N
C/C=[NH+]\C/C([O-])=N\C#N	+27 ± 1
C/C(=N\C#N)NCC=O	+5 ± 1
CC(N=C=N)NC=C=O	+38 ± 1


From CC(C=N)C(N)=O
C/C=C/N.N=C=O	+19 ± 1
CC(C=N)C(=N)O	+13 ± 1
C/C(C=N)=C(/N)O	+12 ± 1
C/C(=C/N)C(N)=O	-6 ± 1


From CP1CNCO1.S=C1CCC1
C1NCP=[O+]1.CC1([S-])CCC1	+33 ± 2


From C[C@H](F)[C@@]1(O)C[C@]1(C)N
CC(F)C(=O)C(C)(C)N	-17 ± 1


From CC/C(O)=C(\C)C(C)F
CCC(=O)[C@H](C)[C@@H](C)F	-11 ± 1
C.CCC(=O)/C(C)=C/F	+10 ± 1
C.CCC(=O)/C(C)=C\F	+11 ± 1
CC=C=C(C)C(C)F.O	+28 ± 1
CC.CC(=C=O)C(C)F	+18 ± 1


From FC1(S)CCCC1
F.S=C1CCCC1	+9 ± 1
F.SC1=CCCC1	+12 ± 1
FC1=CCCC1.S	+22 ± 1
CCCCC(F)=S	+9 ± 1
F[C@H]1CCC[C@H]1S	+2 ± 1


From C=C(OBr)C1(C)CS1
CC1(C(=O)CBr)CS1	-47 ± 1
CC1(CBr)SCC1=O	-48 ± 1
C=C(CS)C(=C)OBr	+4 ± 1